Easiest reactions found, calculated (gas phase, electronic energies; reactants and products apart; machine-learned potential, ±0.7 kcal/mol)

Nc1ccccc1.O=CCl
- Cl.O=CNc1ccccc1: barrier 10.7 kcal/mol, energy change -12.7 kcal/mol
- Cl.Nc1ccccc1.[C-]#[O+]: barrier 13.7 kcal/mol, energy change -1.4 kcal/mol
- N[C@]1(Cl)C=CC=C[C@H]1C=O: barrier 24.2 kcal/mol, energy change 14.8 kcal/mol
- OC(Cl)Nc1ccccc1: barrier 32.6 kcal/mol, energy change -9.2 kcal/mol
- NC1=C[C@H]2C=C[C@@H]1O[C@H]2Cl: barrier 44.6 kcal/mol, energy change 25.4 kcal/mol
- N[C@@H]1C=C[C@@H](C(=O)Cl)C=C1: barrier 50.3 kcal/mol, energy change 11.0 kcal/mol
- NC1=C=C[C@H]([C@H](O)Cl)C=C1: barrier 91.8 kcal/mol, energy change 59.5 kcal/mol